Calculated reactions, lowest barriers found (electronic energies, gas phase; products apart)

**CC/C([SiH3])=C/OC**
* C#CCC.CO[SiH3], ΔE = +38 ± 2 kJ/mol, activation energy 206 ± 2 kJ/mol
* CCC1([SiH3])COC1, ΔE = +28 ± 2 kJ/mol, activation energy 336 ± 9 kJ/mol